Computed activation energies (electronic energies, gas phase; ±0.6 kcal/mol)

reaction, barrier (kcal/mol)
O=C(CF)C(=O)CCO >> C=C(O)C(=O)CF.C=O  40.1
O=C(CF)C(=O)CCO >> O=C1CCOC1(O)CF  41.2
O=C(CF)C(=O)CCO >> O=C(CF)C1(O)CCO1  55.0
O=C(CF)C(=O)CCO >> C=CC(=O)C(=O)CF.O  58.9
O=C(CF)C(=O)CCO >> O=C(CF)/C(O)=C\CO  69.5
O=C(CF)C(=O)CCO >> O=C(CCO)/C(O)=C\F  74.9
O=C(CF)C(=O)CCO >> O=C(CF)/C(O)=C/CO  75.5
O=C(CF)C(=O)CCO >> C=O.CC(=O)C(=O)CF  98.1